Computed reactions, easiest found (electronic energies, gas phase; products apart; closed-shell steps only; ±0.03 eV)

**C=C1CCC(N)N(C)C1**

| product | barrier (eV) | reaction energy (eV) |
|---|---|---|
| C=C(CCC=N)CNC | 2.37 | 0.64 |
| C=C(C)CC/C(N)=N/C | 2.63 | -0.08 |
| CN1C[C@]2(C)CC[C@H]1N2 | 3.58 | -0.25 |
| C=C(CC)CN(C)C=N | 3.90 | 0.20 |

**CCCC(Cl)C(C)=O**

| product | barrier (eV) | reaction energy (eV) |
|---|---|---|
| CC/C=C/C(C)=O.Cl | 2.51 | 0.64 |
| CC/C=C\C(C)=O.Cl | 2.63 | 0.74 |
| C/C(O)=C\Cl.C=CC | 2.71 | 1.58 |
| C/C(O)=C/Cl.C=CC | 2.83 | 1.39 |
| C=C(O)C(Cl)CCC | 3.06 | 0.50 |
| C.CCCC(Cl)=C=O | 4.01 | 1.41 |

**CCC=C=C(NC)OCF**

| product | barrier (eV) | reaction energy (eV) |
|---|---|---|
| CCCC#CNC.O=CF | 1.91 | 0.08 |
| CC/C=C/C(=N/C)OCF | 1.92 | -1.00 |
| C#CC(NC)OCF.C=C | 2.85 | 1.43 |
| CCC=C=C=NC.OCF | 2.88 | 0.93 |